Calculated start, saddle point and product (electronic energies, gas phase; from a machine-learned potential, ±0.5 kcal/mol)

CC(C)=C=CC(C)O → C#CC(C)C.CC=O (loss of acetaldehyde)

20
reactant, positions in Å
C -0.531 1.097 -2.259
C 0.064 1.326 -0.897
C 0.108 2.751 -0.416
C 0.541 0.337 -0.180
C 0.962 -0.662 0.554
C 0.076 -1.407 1.522
C 0.085 -2.897 1.245
O -1.268 -0.968 1.470
H -0.526 0.044 -2.525
H -1.560 1.461 -2.288
H 0.029 1.654 -3.012
H 0.544 2.826 0.577
H 0.695 3.361 -1.104
H -0.898 3.173 -0.390
H 1.996 -0.984 0.496
H 0.473 -1.234 2.530
H -0.544 -3.411 1.968
H -0.300 -3.088 0.245
H 1.098 -3.294 1.316
H -1.269 -0.057 1.163

20
transition state, 46 kcal/mol above the reactant
C -0.754 0.811 -1.961
C -0.101 1.074 -0.615
C -0.150 2.524 -0.164
C 1.046 0.341 -0.300
C 1.542 -0.562 0.408
C 0.055 -1.200 1.455
C 0.040 -2.648 1.013
O -1.001 -0.506 1.251
H -0.719 -0.247 -2.213
H -1.797 1.125 -1.929
H -0.256 1.374 -2.750
H 0.291 2.642 0.823
H 0.385 3.166 -0.866
H -1.185 2.859 -0.123
H 2.443 -1.098 0.620
H 0.586 -1.004 2.395
H -0.686 -3.184 1.623
H -0.268 -2.715 -0.029
H 1.014 -3.122 1.134
H -0.708 0.400 0.242

20
product, 14 kcal/mol relative to the reactant
C -0.415 0.876 -2.080
C -0.120 1.091 -0.595
C 0.056 2.575 -0.276
C 1.069 0.337 -0.191
C 2.062 -0.269 0.132
C -0.609 -1.534 1.937
C -0.474 -2.816 1.179
O -1.538 -0.770 1.817
H -0.554 -0.179 -2.305
H -1.321 1.412 -2.359
H 0.408 1.249 -2.689
H 0.249 2.727 0.784
H 0.891 2.990 -0.841
H -0.848 3.121 -0.545
H 2.942 -0.792 0.414
H 0.207 -1.302 2.641
H -0.388 -3.646 1.884
H -1.329 -2.967 0.527
H 0.445 -2.786 0.594
H -0.959 0.708 -0.012

Bond lengths, start to saddle to product (Å; atoms in order): C5–C6 1.51, 1.93, 3.46; O8–H20 0.96, 1.39, 2.42; C2–H20 2.82, 1.25, 1.09


C=C(C)C(=O)OCCC → C=C(C)C(=O)O.C=CC (loss of propene)

21
reactant, positions in Å
C 0.191 2.566 1.979
C 0.507 1.351 1.522
C 0.963 0.223 2.395
C 0.395 1.126 0.050
O 0.032 1.950 -0.753
O 0.753 -0.126 -0.278
C 0.650 -0.457 -1.675
C -0.767 -0.843 -2.047
C -1.273 -2.048 -1.269
H 0.251 2.795 3.033
H -0.131 3.336 1.295
H 0.993 0.542 3.435
H 0.293 -0.632 2.309
H 1.954 -0.121 2.103
H 1.331 -1.296 -1.803
H 0.994 0.391 -2.263
H -0.776 -1.055 -3.118
H -1.414 0.019 -1.890
H -0.649 -2.923 -1.454
H -1.260 -1.852 -0.197
H -2.294 -2.297 -1.553

21
transition state, 54 kcal/mol above the reactant
C -0.506 1.862 1.888
C 0.516 1.153 1.405
C 1.572 0.517 2.253
C 0.613 0.946 -0.071
O -0.247 1.478 -0.842
O 1.511 0.173 -0.511
C 0.716 -1.116 -1.802
C -0.626 -0.784 -2.011
C -1.685 -1.403 -1.125
H -0.625 2.016 2.952
H -1.235 2.294 1.219
H 1.363 0.681 3.308
H 1.624 -0.555 2.063
H 2.555 0.923 2.019
H 1.005 -1.855 -1.071
H 1.453 -0.887 -2.556
H -0.894 -0.564 -3.041
H -0.499 0.434 -1.602
H -1.932 -2.422 -1.422
H -1.336 -1.430 -0.091
H -2.601 -0.814 -1.140

21
product, 10 kcal/mol relative to the reactant
C -0.441 2.348 1.995
C 0.379 1.300 1.881
C 1.226 0.772 2.996
C 0.496 0.565 0.594
O -0.219 1.097 -0.409
O 1.174 -0.428 0.462
C 0.567 -0.851 -2.916
C -0.707 -1.203 -2.722
C -1.196 -2.003 -1.557
H -0.529 2.877 2.934
H -1.030 2.690 1.159
H 1.056 1.346 3.905
H 1.003 -0.276 3.186
H 2.281 0.824 2.733
H 1.337 -1.134 -2.209
H 0.863 -0.282 -3.785
H -1.448 -0.899 -3.453
H -0.077 0.539 -1.192
H -1.597 -2.959 -1.892
H -0.392 -2.189 -0.847
H -2.001 -1.482 -1.040

Changing bonds at start, saddle and product (Å; atoms numbered as listed): O6–C7 1.44, 1.99, 3.46; C8–H18 1.09, 1.29, 2.40; O5–H18 2.67, 1.32, 0.97